Calculated reactions, lowest barriers found (electronic energies, gas phase; products apart)

reactant: NC(=O)C(=O)CC=O
product: NC(=O)C(=O)/C=C\O
barrier: 1.60 ± 0.02 eV
reaction energy: -0.25 ± 0.02 eV

reactant: NC(=O)C(=O)CC=O
product: N=C(O)C(=O)CC=O
barrier: 2.20 ± 0.02 eV
reaction energy: 0.61 ± 0.02 eV

reactant: NC(=O)C(=O)CC=O
product: [NH2+]=C1OC(O)C=C1[O-]
barrier: 2.38 ± 0.03 eV
reaction energy: 0.94 ± 0.03 eV

reactant: NC(=O)C(=O)CC=O
product: O=C1CC(O)NC1=O
barrier: 2.40 ± 0.02 eV
reaction energy: -0.05 ± 0.02 eV

reactant: NC(=O)C(=O)CC=O
product: N=C1OC(O)CC1=O
barrier: 2.49 ± 0.02 eV
reaction energy: 0.42 ± 0.02 eV

reactant: NC(=O)C(=O)CC=O
product: NC(=O)C(=O)/C=C/O
barrier: 2.59 ± 0.03 eV
reaction energy: 0.05 ± 0.02 eV

reactant: NC(=O)C(=O)CC=O
product: NC(=O)/C(O)=C/C=O
barrier: 2.82 ± 0.02 eV
reaction energy: -0.19 ± 0.02 eV

reactant: NC(=O)C(=O)CC=O
product: C=C=O.NC(=O)C=O
barrier: 2.84 ± 0.02 eV
reaction energy: 1.16 ± 0.02 eV

reactant: NC(=O)C(=O)CC=O
product: NC(=O)/C(O)=C\C=O
barrier: 2.93 ± 0.02 eV
reaction energy: 0.24 ± 0.02 eV

* * *

reactant: C=C1OC(O)=C1Cl
product: C=C=C(Cl)C(=O)O
barrier: 0.86 ± 0.02 eV
reaction energy: -1.19 ± 0.02 eV

reactant: C=C1OC(O)=C1Cl
product: C=C(O)C(Cl)=C=O
barrier: 2.46 ± 0.02 eV
reaction energy: -0.80 ± 0.02 eV

* * *

reactant: C=CC(=O)CC(=O)F
product: C=C(F)OCC=C=O
barrier: 2.21 ± 0.02 eV
reaction energy: 1.51 ± 0.02 eV

reactant: C=CC(=O)CC(=O)F
product: O=C(F)CC1=CCO1
barrier: 2.37 ± 0.02 eV
reaction energy: 1.15 ± 0.02 eV

reactant: C=CC(=O)CC(=O)F
product: C=C/C(O)=C\C(=O)F
barrier: 2.46 ± 0.02 eV
reaction energy: 0.10 ± 0.02 eV

reactant: C=CC(=O)CC(=O)F
product: C=C/C(O)=C/C(=O)F
barrier: 2.48 ± 0.02 eV
reaction energy: -0.24 ± 0.02 eV

reactant: C=CC(=O)CC(=O)F
product: C=CC(=O)C=C=O.F
barrier: 2.49 ± 0.02 eV
reaction energy: 1.00 ± 0.02 eV

reactant: C=CC(=O)CC(=O)F
product: O=C1CC(=O)C(F)C1
barrier: 2.78 ± 0.02 eV
reaction energy: 0.00 ± 0.02 eV

reactant: C=CC(=O)CC(=O)F
product: C=CC(=O)/C=C(\O)F
barrier: 3.05 ± 0.02 eV
reaction energy: 0.20 ± 0.02 eV

reactant: C=CC(=O)CC(=O)F
product: C[C@@H]1C(=O)[C@@H]1C(=O)F
barrier: 3.12 ± 0.09 eV
reaction energy: 0.94 ± 0.02 eV

reactant: C=CC(=O)CC(=O)F
product: C=C.O=C=CC(=O)F
barrier: 3.24 ± 0.02 eV
reaction energy: 1.05 ± 0.02 eV

* * *

reactant: CC/C(C)=C/CC=O
product: C=C(CC)[C@@H]1C[C@@H]1O
barrier: 1.73 ± 0.01 eV
reaction energy: 0.79 ± 0.01 eV

reactant: CC/C(C)=C/CC=O
product: C/C=C(/C)[C@@H]1C[C@@H]1O
barrier: 2.31 ± 0.01 eV
reaction energy: 0.76 ± 0.01 eV

reactant: CC/C(C)=C/CC=O
product: C=CC(=C)CC.C=O
barrier: 2.77 ± 0.01 eV
reaction energy: 1.24 ± 0.01 eV

reactant: CC/C(C)=C/CC=O
product: CC/C(C)=C/C=C/O
barrier: 2.88 ± 0.01 eV
reaction energy: 0.16 ± 0.01 eV

reactant: CC/C(C)=C/CC=O
product: CC[C@@]1(C)O[C@@H]2C[C@@H]21
barrier: 2.91 ± 0.09 eV
reaction energy: 1.20 ± 0.01 eV

reactant: CC/C(C)=C/CC=O
product: CCC1=CCC(O)C1
barrier: 3.35 ± 0.01 eV
reaction energy: -0.36 ± 0.01 eV

* * *

reactant: CSC#CC(C)(C)C1C=CO1
product: CSC#CC(C)(C)/C=C/C=O
barrier: 1.15 ± 0.03 eV
reaction energy: -1.12 ± 0.03 eV

reactant: CSC#CC(C)(C)C1C=CO1
product: CSC(=C=C(C)C)C1C=CO1
barrier: 1.83 ± 0.03 eV
reaction energy: -0.04 ± 0.03 eV

reactant: CSC#CC(C)(C)C1C=CO1
product: C1=COC1.C=C(C)C#CSC
barrier: 2.71 ± 0.03 eV
reaction energy: 1.13 ± 0.03 eV

reactant: CSC#CC(C)(C)C1C=CO1
product: C#C.CSC#CC(C)(C)C=O
barrier: 2.97 ± 0.03 eV
reaction energy: 0.74 ± 0.03 eV

* * *

reactant: CCO/C(C)=N/CS
product: CCO/C(C)=[NH+]/C[S-]
barrier: 1.44 ± 0.02 eV
reaction energy: 1.06 ± 0.02 eV

reactant: CCO/C(C)=N/CS
product: C=C.CC(=O)NCS
barrier: 2.15 ± 0.02 eV
reaction energy: 0.17 ± 0.02 eV

reactant: CCO/C(C)=N/CS
product: C=NC(=C)OCC.S
barrier: 2.30 ± 0.03 eV
reaction energy: 1.29 ± 0.02 eV

reactant: CCO/C(C)=N/CS
product: CCN(CS)C(C)=O
barrier: 2.43 ± 0.02 eV
reaction energy: -0.68 ± 0.02 eV